[R]C=C=O with dimethylborane (addition): calculated barriers against R (electronic energies, gas phase; relative to separate molecules; lowest routes found; from a machine-learned potential, ±2 kJ/mol)

R = bromo: CBC.O=C=CBr → CB(C)O/C=C\Br

R,barrier / kJ/mol,reaction energy / kJ/mol
hydroxy,13,-303
bromo,27,-256
cyanomethyl,33,-248
phenyl,33,-236
mercapto,34,-239
trifluoromethyl,38,-232
acetyl,39,-216
silyl,45,-202